Computed activation energies (electronic energies, gas phase; relative to separate molecules; closed-shell steps only; from a machine-learned potential)

From C=CC(SC#N)C(=C)C

| product | barrier (kJ/mol) |
|---|---|
| C=C(C)/C=C/CN=C=S | 90 ± 3 |
| C=C/C=C(/C)CN=C=S | 91 ± 3 |
| C=C(C)/C=C\CN=C=S | 99 ± 3 |
| C=C=CC(=C)C.N=C=S | 211 ± 3 |
| C=C[C@H]1C[C@@]1(C)N=C=S | 231 ± 3 |
| C=CC1SC(=N)CC1=C | 303 ± 3 |

From CC1=NCNO1.CCB(N)O

| product | barrier (kJ/mol) |
|---|---|
| CCB(N)OC1(C)NCNO1 | 160 ± 3 |

From PC=S

| product | barrier (kJ/mol) |
|---|---|
| P=CS | 150 ± 1 |
| C1PS1 | 159 ± 8 |

From C=C1CCC1(CC)OC

| product | barrier (kJ/mol) |
|---|---|
| C=O.CCC1=C(C)CC1 | 204 ± 2 |
| C=C.COC1=C(C)CC1 | 259 ± 2 |
| C=C1CC=C1CC.CO | 298 ± 2 |
| C=CCC/C(=C/C)OC | 321 ± 2 |

From OCC1(O)C=CCPC1

| product | barrier (kJ/mol) |
|---|---|
| O.OCC1=CC=CPC1 | 253 ± 3 |
| O.OCC1=CPCC=C1 | 292 ± 3 |
| OC[C@]12CPCC[C@H]1O2 | 295 ± 3 |
| O[C@]12CO[C@H]1CCPC2 | 321 ± 3 |
| CPC/C=C\C(=O)CO | 367 ± 3 |

From C=CC(O)B(O)O

| product | barrier (kJ/mol) |
|---|---|
| C/C=C/O.O=BO | 188 ± 2 |
| O/C=C/CB(O)O | 192 ± 2 |
| C=CC1O[B-]1(O)[OH2+] | 224 ± 2 |
| C[C@H]1O[C@@H]1B(O)O | 299 ± 2 |
| OB1OCCC1O | 333 ± 2 |
| C=C=CB(O)O.O | 345 ± 2 |

From BC(=C)C#CO.CCC1=C(Cl)NO1

| product | barrier (kJ/mol) |
|---|---|
| C=C([BH2-]/[NH+]=C(\Cl)C(=O)CC)C#CO | 51 ± 9 |

From CC1=CC(=S)C(N)(N)[SiH2]CO1

| product | barrier (kJ/mol) |
|---|---|
| CC1=CC(=S)C(=N)[SiH2]CO1.N | 224 ± 3 |
| C=C=CC(=S)C(N)(N)[SiH2]CO | 324 ± 3 |